Calculated reaction energies (gas phase, electronic energies; reactants and products apart; closed-shell steps only; from a machine-learned potential, ±0.3 kcal/mol)

reactant: COCCl.O
product: COCO.Cl
reaction energy: 2.0 kcal/mol

reactant: COCCl.O
product: CO.OCCl
reaction energy: 5.2 kcal/mol

reactant: COCCC(=O)O.O
product: COCCC(O)(O)O
reaction energy: 0.6 kcal/mol

reactant: COCCC(=O)O.O
product: CCOC.O=C(O)O
reaction energy: -2.3 kcal/mol

reactant: COCCOC.O
product: CO.COCCO
reaction energy: 2.0 kcal/mol

reactant: COCCOC.O
product: COCCOCO.[H][H]
reaction energy: 15.2 kcal/mol